Calculated reaction energies (gas phase, electronic energies; products apart, ions in contact; closed-shell steps only; from a machine-learned potential)

COC=C=C(F)NN
→ CO/C=C\[C-](F)[NH+]=N: ΔE -10 ± 2 kJ/mol  ([1,4] hydrogen shift)
→ C#C/C(F)=N/N.CO: ΔE 28 ± 2 kJ/mol  (loss of methanol)
→ COC=C=C=NN.F: ΔE 41 ± 2 kJ/mol  (loss of hydrogen fluoride)
→ C#CC(F)NN.C=O: ΔE 53 ± 2 kJ/mol  (loss of formaldehyde)

C[C@H](N)/C(=C(\N)O)[C@H](N)Cl
→ CC([NH3+])/C(=C/N)C(N)=O.[Cl-]: ΔE -74 ± 3 kJ/mol  (loss of chloride)
→ CC(N)/C(=C/N)C(=N)O.Cl: ΔE 31 ± 3 kJ/mol  (loss of hydrogen chloride)
→ C[C@H](N)C(=C=N)[C@H](N)Cl.O: ΔE 133 ± 3 kJ/mol  (loss of water)

CC/N=C(/F)C(O)CN
→ C=N.CCN/C(F)=C\O: ΔE 132 ± 3 kJ/mol
→ C/C=N/C(F)=C/CN.O: ΔE 51 ± 3 kJ/mol  (loss of water)
→ CC/N=C(F)\C=C\N.O: ΔE 11 ± 3 kJ/mol  (loss of water)
→ C=N.CC/N=C(/F)CO: ΔE 111 ± 3 kJ/mol

CN(O)COC(N)=O
→ CN1COC(N)(O)O1: ΔE 60 ± 2 kJ/mol
→ CN(O)COC(=N)O: ΔE 86 ± 2 kJ/mol  ([1,3] hydrogen shift)
→ C/N=C\OC(N)=O.O: ΔE -108 ± 2 kJ/mol  (loss of water)
→ C/N=C/OC(N)=O.O: ΔE -91 ± 2 kJ/mol  (loss of water)

O[C@H]1C[C@@]12C[C@@H]2Cl
→ C/C(=C/Cl)CC=O: ΔE -146 ± 2 kJ/mol
→ C[C@]1(C=O)C[C@@H]1Cl: ΔE -121 ± 2 kJ/mol
→ OC(CCl)C1=CC1: ΔE 32 ± 2 kJ/mol
→ OC1=C(CCCl)C1: ΔE 20 ± 2 kJ/mol
→ C[C@H](O)C1=C[C@@H]1Cl: ΔE 9 ± 2 kJ/mol

NCOC(=O)C(C=O)C(=O)S
→ NCOC(=O)/C=C/O.O=C=S: ΔE -40 ± 3 kJ/mol
→ NCO[C@]1(O)SC(=O)[C@H]1C=O: ΔE 44 ± 3 kJ/mol
→ NCOC(=O)C(C=O)C(O)=S: ΔE 5 ± 3 kJ/mol  ([1,3] hydrogen shift)
→ NCOC(=O)/C(=C\O)C(=O)S: ΔE -52 ± 3 kJ/mol  ([1,3] hydrogen shift)
→ NCOC(=O)C1=C(S)OC1O: ΔE 98 ± 3 kJ/mol

CCCC1C=CO1
→ CCC/C=C/C=O: ΔE -111 ± 1 kJ/mol  (ring opening)
→ C1=COC1.C=CC: ΔE 117 ± 1 kJ/mol  (loss of propene)
→ C#C.CCCC=O: ΔE 68 ± 1 kJ/mol  (retro-[2+2] cycloaddition)

C=C[C@](N)(OC)[C@@H](N)CC
→ C/C=C(\N)C(N)CC.C=O: ΔE 45 ± 3 kJ/mol  (loss of formaldehyde)
→ C=CC(=N)C(N)CC.CO: ΔE 62 ± 3 kJ/mol  (loss of methanol)
→ C=[C-][C@]([NH3+])(OC)[C@@H](N)CC: ΔE 290 ± 3 kJ/mol  ([1,3] hydrogen shift)
→ C=CC(N)(C=N)OC.CC: ΔE 84 ± 3 kJ/mol  (loss of ethane)